Loss of ethanol, calculated (electronic energies, gas phase; products apart; closed-shell steps only; machine-learned potential)

(barrier, reaction energy; kcal/mol)
CCOC(O)C(=S)CCl → CCO.O=CC(=S)CCl: 50.0 ± 0.6, 16.3 ± 0.6
CCONCC(N)=O → CCO.N=CC(N)=O: 56.1 ± 0.6, -20.0 ± 0.6
NCC(=O)/C(=C/S)SCCO → CCO.NCC(=O)C(=S)C=S: 62.0 ± 0.8, 28.4 ± 0.8
CCO[C@@H]1C=C[C@H](C)C1 → CC1C=CC=C1.CCO: 66.8 ± 0.4, 13.5 ± 0.4
C=C=C(CCl)OCC → C=C=C=CCl.CCO: 79.0 ± 0.6, 27.9 ± 0.6
CC(C)[SiH2]OCCO → CC(C)[SiH]=O.CCO: 80.8 ± 0.6, 23.7 ± 0.6